Computed reactions, easiest found (gas phase, no zero-point energy; products apart; closed-shell steps only; from a machine-learned potential)

{"reactant": "CC(C)(C)C(=N)O", "reactions_kj_mol": [{"product": "CC(C)(C)C(N)=O", "barrier": 146, "reaction_energy": -44, "error": 2, "type": "[1,3] hydrogen shift"}, {"product": "CC1(C)CC1(N)O", "barrier": 344, "reaction_energy": 103, "error": 2}, {"product": "CC(C)C.N=C=O", "barrier": 357, "reaction_energy": 24, "error": 2, "type": "loss of isocyanic acid"}]}

---

{"reactant": "C=C(Br)COC(C)O", "reactions_kj_mol": [{"product": "C=C(C)Br.CC(=O)O", "barrier": 192, "reaction_energy": -63, "error": 2, "type": "loss of acetic acid"}, {"product": "C=C(Br)CO.CC=O", "barrier": 199, "reaction_energy": 59, "error": 2, "type": "loss of acetaldehyde"}, {"product": "Br.C#CCOC(C)O", "barrier": 301, "reaction_energy": 142, "error": 3, "type": "loss of hydrogen bromide"}, {"product": "C[C@H]1OC[C@@H](Br)CO1", "barrier": 311, "reaction_energy": -46, "error": 2}, {"product": "Br.C=C=COC(C)O", "barrier": 313, "reaction_energy": 132, "error": 3, "type": "loss of hydrogen bromide"}, {"product": "C.C=C(Br)COC=O", "barrier": 355, "reaction_energy": 3, "error": 2, "type": "loss of methane"}]}

---

{"reactant": "C#CC/C(C=O)=C\\C", "reactions_kj_mol": [{"product": "C=CC1(C=O)CC1=C", "barrier": 200, "reaction_energy": 38, "error": 1}, {"product": "C#CC/C(C=C)=C/O", "barrier": 297, "reaction_energy": 46, "error": 1, "type": "[1,5] hydrogen shift"}, {"product": "C/C=C(/C=O)C1C=C1", "barrier": 298, "reaction_energy": 84, "error": 1}]}

---

{"reactant": "CC(C#CON)CCN", "reactions_kj_mol": [{"product": "C[C@@H]1CCN[C@@H]1[C]ON", "barrier": 244, "reaction_energy": 23, "error": 9}, {"product": "CC(/C=C1/NO1)CCN", "barrier": 299, "reaction_energy": -59, "error": 9}, {"product": "C=CC(C)C#CON.N", "barrier": 313, "reaction_energy": 66, "error": 3, "type": "loss of ammonia"}, {"product": "C[C@@H]1/C(=C\\ON)[C@H]1CN", "barrier": 325, "reaction_energy": -30, "error": 9}, {"product": "NCCC1C/C1=C\\ON", "barrier": 360, "reaction_energy": -22, "error": 3}]}